Calculated reactions, lowest barriers found (gas phase, electronic energies; reactants and products apart; closed-shell steps only)

{
 "reactant": "C1SN=C2SC12.FCC(F)F",
 "reactions_kcal_mol": [
  {
   "product": "FC(F)[C@@H](F)N1SC[C@H]2S[C@H]21",
   "barrier": 33.8,
   "reaction_energy": -46.6,
   "error": 2.1,
   "type": "addition"
  }
 ]
}
{
 "reactant": "CC#CC(C)OC=N",
 "reactions_kcal_mol": [
  {
   "product": "CC=C=C(C)NC=O",
   "barrier": 39.1,
   "reaction_energy": -15.2,
   "error": 0.6,
   "type": "[3,3] sigmatropic shift"
  },
  {
   "product": "CC=C=CC.N=C=O",
   "barrier": 51.4,
   "reaction_energy": -7.4,
   "error": 0.6,
   "type": "loss of isocyanic acid"
  },
  {
   "product": "C=CC#CC.NC=O",
   "barrier": 52.9,
   "reaction_energy": 2.1,
   "error": 0.6
  },
  {
   "product": "CC1=C(NC=O)C1C",
   "barrier": 72.0,
   "reaction_energy": 0.3,
   "error": 0.6
  },
  {
   "product": "CC#CC(C)O.[C-]#[NH+]",
   "barrier": 74.1,
   "reaction_energy": 27.8,
   "error": 0.6
  }
 ]
}
{
 "reactant": "OCCN1[C@@H](F)C[C@@H]1S",
 "reactions_kcal_mol": [
  {
   "product": "OCC[NH+]1C(F)CC1[S-]",
   "barrier": 33.8,
   "reaction_energy": 13.2,
   "error": 0.6,
   "type": "[1,3] hydrogen shift"
  },
  {
   "product": "CC(F)N(C=S)CCO",
   "barrier": 71.8,
   "reaction_energy": -17.9,
   "error": 0.7
  }
 ]
}
{
 "reactant": "CC(F)(CCN)ON",
 "reactions_kcal_mol": [
  {
   "product": "C=CC(C)(F)ON.N",
   "barrier": 63.9,
   "reaction_energy": 16.6,
   "error": 0.6,
   "type": "loss of ammonia"
  },
  {
   "product": "C=N.CC(C)(F)ON",
   "barrier": 107.3,
   "reaction_energy": 20.4,
   "error": 0.6
  }
 ]
}